Isomers by computed energy, kJ/mol (gas phase, no zero-point energy; best shapes found; ±2 kJ/mol)

N#CCCOC=O < CC(C#N)OC=O < O=C/N=C1/CCO1 < N=C=CCOC=O
0, 10, 99, 105